Computed barriers and reaction energies (electronic energies, gas phase; reactants and products apart; machine-learned potential)

CC[C@H](O)[C@@:1]1(C)[NH:2][O:3][SiH2:4]1>>CCC(O)/[C:1](C)=[NH+:2]/[SiH2:4][O-:3]
broken C1–Si4, N2–O3; formed N2–Si4
barrier 110 ± 3 kJ/mol, ΔE = -207 ± 3 kJ/mol

C(C=[CH2:4])=[CH2:3].CC(=O)/[CH:2]=[CH:1]/C(F)(F)F>>CC(=O)[C@@H:2]1[C@@H:1](C(F)(F)F)[CH2:4]C=C[CH2:3]1
formed C1–C4, C2–C3
barrier 61 ± 4 kJ/mol, ΔE = -193 ± 4 kJ/mol

C=C[CH:5]=[CH2:4].O=[C:2](/C=[CH:1]/C(F)(F)F)[CH3:3]>>C=C[C@@H:5]([C@@H:1](C=[C:2]=O)C(F)(F)F)[CH2:4][CH3:3]
broken C2–C3; formed C1–C5, C3–C4
barrier 366 ± 4 kJ/mol, ΔE = -63 ± 4 kJ/mol

CC(/C=[CH:1]/C(F)(F)F)=[O:2].CO[CH:4]=[CH2:3]>>CO[C@H:4]1[O:2]C(C)=C[C@H:1](C(F)(F)F)[CH2:3]1
formed C1–C3, O2–C4
barrier 77 ± 4 kJ/mol, ΔE = -153 ± 4 kJ/mol

CC(/C=[CH:1]/C(F)(F)F)=[O:2].CO[CH:4]=[CH2:3]>>CO[C@H:4]1[C@H:1](C(F)(F)F)C=C(C)[O:2][CH2:3]1
formed C1–C4, O2–C3
barrier 137 ± 4 kJ/mol, ΔE = -112 ± 4 kJ/mol

C=CO[CH3:3].CC(/C=[CH:1]/C(F)(F)F)=[O:2]>>C=CO[CH2:3][CH:1](/C=C(/C)[OH:2])C(F)(F)F
broken C3–H4; formed C1–C3, O2–H4
barrier 233 ± 4 kJ/mol, ΔE = -75 ± 4 kJ/mol

CS[CH:1]1C(Cl)=C[CH2:2]1>>CS/[CH:1]=C(\Cl)C=[CH2:2]
broken C1–C2
barrier 129 ± 2 kJ/mol, ΔE = -41 ± 2 kJ/mol

ClC1=[CH:4]C[CH:3]1[S:2][CH3:1]>>ClC1=[CH:3]C[CH2:4]1.[CH2:1]=[S:2]
broken C1–H5, S2–C3; formed C4–H5
barrier 190 ± 2 kJ/mol, ΔE = 117 ± 2 kJ/mol

CS[CH:1]1C[CH:2]=[C:3]1Cl>>CS[C@@:1]12C[C@@H:2]1[C@H:3]2Cl
broken C1–H4; formed C1–C2, C3–H4
barrier 324 ± 2 kJ/mol, ΔE = 78 ± 2 kJ/mol

C[S:1][CH:2]1C(Cl)=C[CH2:3]1>>C[SH:1].ClC1=C[CH:3]=[CH:2]1
broken S1–C2, C3–H4; formed S1–H4
barrier 331 ± 9 kJ/mol, ΔE = 257 ± 2 kJ/mol

CSC1[CH2:1][CH:2]=[C:3]1Cl>>CS[C@H]1[C@H:1]2[CH2:2][C@@:3]12Cl
broken C1–H4; formed C1–C3, C2–H4
barrier 343 ± 2 kJ/mol, ΔE = 90 ± 2 kJ/mol

CC(=O)/[CH:2]=[CH:1]/C1CO1.CC(=O)[OH:3]>>CC(=O)[CH2:2][C@@H:1]([C@H]1CO1)[O:3]C(C)=O
broken O3–H4; formed C1–O3, C2–H4
barrier 219 ± 2 kJ/mol, ΔE = -53 ± 2 kJ/mol

CC(=O)/[CH:2]=[CH:1]/C1CO1.CC(=O)[OH:3]>>CC(=O)[C@@H:2]([CH2:1][C@H]1CO1)[O:3]C(C)=O
broken O3–H4; formed C1–H4, C2–O3
barrier 244 ± 2 kJ/mol, ΔE = -54 ± 2 kJ/mol

CSC(OB(C)C)[NH:1]C(N)=[NH:2]>>CSC(OB(C)C)[N:1]=C(N)[NH2:2]
broken N1–H3; formed N2–H3
barrier 186 ± 3 kJ/mol, ΔE = 0 ± 3 kJ/mol

CSC(OB(C)C)[NH:1]C(=N)[NH2:2]>>CSC(OB(C)C)[NH2+:1]C(=N)[NH-:2]
broken N2–H3; formed N1–H3
barrier 220 ± 3 kJ/mol, ΔE = 153 ± 3 kJ/mol

CSC(OB(C)C)[NH:1]C(=N)[NH2:2]>>CSC(OB(C)C)/[N:1]=C(\[NH-])[NH3+:2]
broken N1–H3; formed N2–H3
barrier 227 ± 3 kJ/mol, ΔE = 148 ± 3 kJ/mol

CSC(O[B:3](C)C)[NH:1]C(=N)[NH2:2]>>CSC1O[B-:3](C)(C)[NH:2]C(=N)[NH2+:1]1
broken N2–H4; formed N1–H4, N2–B3
barrier 231 ± 3 kJ/mol, ΔE = 65 ± 3 kJ/mol

CB(C)O[CH:2]([S:1]C)[NH:3]C(=N)N>>CB(C)O/[CH:2]=[N:3]/C(=N)N.C[SH:1]
broken S1–C2, N3–H4; formed S1–H4
barrier 245 ± 3 kJ/mol, ΔE = 80 ± 3 kJ/mol

CSC(OB(C)C)[NH:1][C:2](N)=[NH:3]>>CSC(OB(C)C)[NH2:1].N[C:2]#[N:3]
broken N1–C2, N3–H4; formed N1–H4
barrier 291 ± 3 kJ/mol, ΔE = 99 ± 3 kJ/mol